Loss of hydrogen fluoride, calculated (gas phase, electronic energies; closed-shell steps only; ±3 kJ/mol)

(barrier; kJ/mol)
- CC(N)(F)O/C=C/N → CC(=N)O/C=C/N.F: 138
- CC(=O)OC(O)F → CC(=O)OC=O.F: 183
- O=C([C@@H](O)C[C@@H](O)F)[C@H]1CN1 → F.O=CC[C@H](O)C(=O)[C@H]1CN1: 188
- CC(C)C(C)(F)C(C)C → C=C(C(C)C)C(C)C.F: 248
- O=C(F)C1O[SiH2]1 → F.O=C=C1O[SiH2]1: 263
- CCC(C)(CC)CCF → CCC1(CC)CCC1.F: 394